Calculated reactions (gas phase, electronic energies; relative to separate molecules; closed-shell steps only)

reactant: [CH3:1][Cl:2].[SiH4:3]
product: [CH4:1].[Cl:2][SiH3:3]
bonds: broken C1-Cl2, Si3-H4; formed C1-H4, Cl2-Si3
barrier: 312 ± 1 kJ/mol

reactant: Cl[CH3:1].[SiH4:2]
product: Cl[CH2:1][SiH3:2].[H:3][H:4]
bonds: broken C1-H3, Si2-H4; formed C1-Si2, H3-H4
barrier: 332 ± 1 kJ/mol

---

reactant: C[BH:2]C.Cl[CH3:1]
product: C[B:2](C)[CH2:1]Cl.[H:3][H:4]
bonds: broken C1-H3, B2-H4; formed C1-B2, H3-H4
barrier: 121 ± 1 kJ/mol

reactant: C[BH:2][CH3:3].Cl[CH3:1]
product: C[BH:2][CH2:1]Cl.[CH4:3]
bonds: broken C1-H4, B2-C3; formed C1-B2, H4-C3
barrier: 149 ± 2 kJ/mol

reactant: C[BH:3]C.[CH3:1][Cl:2]
product: C[B:3](C)[Cl:2].[CH4:1]
bonds: broken C1-Cl2, B3-H4; formed C1-H4, Cl2-B3
barrier: 218 ± 2 kJ/mol

---

reactant: O=C[C@H]1C=C(F)[C@@H:1]([OH:2])[O:3]1
product: O=CC(/C=C(/F)[CH:1]=[O:2])[OH:3]
bonds: broken C1-O3, O2-H4; formed O3-H4
barrier: 203 ± 3 kJ/mol

reactant: O=C[C@H]1C=[C:1](F)[C@@H:2]([OH:3])O1
product: O=CC(/C=[CH:1]/F)O[CH:2]=[O:3]
bonds: broken C1-C2, O3-H4; formed C1-H4
barrier: 357 ± 3 kJ/mol